Isomers by computed energy, eV (gas phase, electronic energies; best shapes found; machine-learned potential)

isomer,energy
C=COC(CC)(CBr)C(C)=O,0.00
C=C1OCCOC1(CC)CBr,0.20 ± 0.03
CC/C(CBr)=C(/C)OCC=O,0.30 ± 0.03
C=C(OCCO)/C(=C/C)CBr,0.45 ± 0.03
C=CC(CC)(CBr)OCC=O,0.58 ± 0.03
C=C(OCCO)/C(=C/Br)CC,0.60 ± 0.03
C#CC(CC)(CBr)OCCO,1.40 ± 0.03

isomer,energy
CC(=C=C=O)C#N,0.00
C=C(C#N)C#CO,0.73 ± 0.02
[C-]#[N+]C(C)=C=C=O,0.85 ± 0.02

isomer,energy
C=COCC(C)=O,0.00
C=C(C)OCC=O,0.12 ± 0.01
C=C1COCCO1,0.27 ± 0.01
C[C@]12CO[C@H](C1)O2,0.45 ± 0.01
C=COCC(=C)O,0.47 ± 0.01
C=CO/C=C(\C)O,0.51 ± 0.01

isomer,energy
CC1=C[C@H](Cl)NC[C@@H]1N,0.00
C=C(/C=C/Cl)C(N)CN,0.84 ± 0.03
CC1(/C=C/Cl)[C@H](N)[C@H]1N,1.15 ± 0.03
C[C@]1(/C=C/Cl)NC[C@H]1N,1.18 ± 0.03

isomer,energy
C[C@]12SCC[C@H]1CNCS2,0.00
C=NCSC1(C)CCCS1,0.81 ± 0.03
C=NCS[C@H]1CCS[C@H]1C,0.87 ± 0.03
C=CCC(C)(S)SCN=C,1.76 ± 0.03
C=NCS[S+]1CCC[C-]1C,2.37 ± 0.03

isomer,energy
N=C(N)C=C=CN,0.00
NC#CC=C(N)N,0.25 ± 0.02
N=C=C=CC(N)N,0.97 ± 0.02
[NH-]C=C=CC(N)=[NH2+],1.18 ± 0.02